Computed reactions, easiest found (electronic energies, gas phase; relative to separate molecules; from a machine-learned potential, ±0.8 kcal/mol)

reaction, reaction energy, barrier (kcal/mol)
C[C@@H]1CC(C)(C)[C@@]1(S)C=O >> C[C@@H]1CC(C)(C)[C@H](O)C1=S  -17  31
C[C@@H]1CC(C)(C)[C@@]1(S)C=O >> C[C@@H]1CC(C)(C)[C@]12S[C@H]2O  5  36
C[C@@H]1CC(C)(C)[C@@]1(S)C=O >> C=CCC(C)(C)/C(S)=C/O  4  54
C[C@@H]1CC(C)(C)[C@@]1(S)C=O >> CC(C)CC(C)C(=S)C=O  -4  62
CCC1CCC1.O=C=NC(F)=S >> CC[C@H]1C[C@H](C(=O)/N=C(/F)S)C1  -16  41
CCC1CCC1.O=C=NC(F)=S >> CC[C@H]1C[C@@H](C(=O)/N=C(/F)S)C1  -16  41
CCC1CCC1.O=C=NC(F)=S >> CC[C@@H]1CC[C@H]1C(=O)/N=C(/F)S  -17  42
CCC1CCC1.O=C=NC(F)=S >> O=C(CCC1CCC1)/N=C(/F)S  -14  43
CCC1CCC1.O=C=NC(F)=S >> CCC1(C(=O)/N=C(/F)S)CCC1  -17  44
CCC1CCC1.O=C=NC(F)=S >> O=C/N=C(/F)SCCC1CCC1  -5  60
CCC1CCC1.O=C=NC(F)=S >> CCC1CCS/C(F)=N\C(=O)C1  -28  62